Isomers, calculated energies in kcal/mol (gas phase, no zero-point energy; best shapes found; from a machine-learned potential)

C/C=C1/COC(C)C1  0.0
CC[C@]12CO[C@H](C1)C2  14.5 ± 0.3
CCC1(CO)C=CC1  20.6 ± 0.3
CCC1(C)C[C]OC1  39.8 ± 0.3

C=C(F)/C(=C/C)CCl  0.0
C=C(F)C(=C)C(C)Cl  0.1 ± 0.6
CC(Cl)C1=C(F)CC1  6.8 ± 0.6

C=C(C)/C=C(\O)C=S  0.0
C=CC/C=C(\O)C=S  6.7 ± 0.6
C=CC/C=C(/O)C=S  10.4 ± 0.6
C#CC/C=C(\O)CS  27.6 ± 0.6
C=C1CC1/C(O)=C\S  32.1 ± 0.6
C[C@@]12C[C@@H]1[C@@]2(O)C=S  35.7 ± 0.6

Cc1ccoc1C=O  0.0
C#C/C(C)=C(/O)C=O  32.8 ± 0.3
C#CC(C)C(=O)C=O  39.3 ± 0.3
CC1=C=COC1C=O  72.2 ± 0.4
CC1(C=O)C=C=CO1  74.2 ± 0.3

C=C/N=C1\NC(=O)C1Cl  0.0
NC(=O)/C(Cl)=C1/CC=N1  1.0 ± 0.6
C=CN=C=C(Cl)C(N)=O  5.4 ± 0.6
C=CN=C=C(Cl)C(=N)O  18.8 ± 0.6
NC(=O)C/C=N\C#CCl  19.8 ± 0.6

C/C=C/CCC#N  0.0
C=CCCCC#N  1.4 ± 0.5
N=C1CC[C@@H]2C[C@H]12  6.6 ± 0.5
N#CCCC1CC1  7.4 ± 0.5
[C-]#[N+]C(C)C1CC1  28.1 ± 0.5
C=C=NCCC=C  33.4 ± 0.5
N=C=CCC1CC1  35.1 ± 0.5
N=C1CC1C1CC1  46.3 ± 0.5
[C]1CCC2(CC2)N1  47.8 ± 0.5

CC(C)CCC#N  0.0
CC1CCC(=N)C1  2.0 ± 0.5
CC1(C)CCC1=N  20.1 ± 0.5
CC(C)CC=C=N  27.2 ± 0.5
CC1(C)CC[C]N1  36.4 ± 0.5
CC(C)C1CC1=N  38.6 ± 0.5

N#CC(Br)CON=O  0.0
N#CC(Br)C[N+](=O)[O-]  0.5 ± 0.6
N#CC(CBr)[N+](=O)[O-]  2.5 ± 0.6
N#CC(Br)/C=[N+](\[O-])O  11.8 ± 0.6

C[SiH2]OS(=O)(=O)[O-]  0.0
O=S(=O)([O-])OC[SiH3]  46.7 ± 0.5
O=S(=O)(O)C([O-])[SiH3]  86.3 ± 0.5

CC(=O)CC(C#N)CCCO  0.0
C=C1CC(CCCO)C(=N)O1  9.4 ± 0.8
CC(=O)C[C@@H]1[C]N[C@@H](CO)C1  36.8 ± 0.8
CC1(O)CC(CCCO)=C=N1  73.8 ± 2.1